Calculated reaction energies (gas phase, electronic energies; products apart; closed-shell steps only; ±0.7 kcal/mol)

**COC1NSC(C)C12[BH2-][SH+]2**

| product | reaction energy (kcal/mol) |
|---|---|
| CO[C@H]1NS[C@@H](C)[C@]12BS2.[H][H] | 16 |
| CO[C@H]1NS[C@@H](C)[C@H]1BS | -25 |
| CC1SN=CC12[BH2-][SH+]2.CO | 9 |
| CCSNC(OC)C1=[S+][BH2-]1 | 21 |
| CO/C=N/SC(C)C1[BH2-][SH+]1 | 4 |

---

**CC12C=C(C=CN1)O2**

| product | reaction energy (kcal/mol) |
|---|---|
| C#C/C=C\NC(C)=O | -64 |
| CC12CC(=CC=N1)O2 | -8 |

---

**CO[C@H]1C[C@](C)(CN)[C@@H]1N**

| product | reaction energy (kcal/mol) |
|---|---|
| CO[C@H](C=N)C[C@H](C)CN | -3 |
| C=N.CO[C@H]1C[C@@H](C)[C@@H]1N | 24 |

---

**C=C1[C@H](C)[C@@H]1N=C(C)C**

| product | reaction energy (kcal/mol) |
|---|---|
| C=CC(=C)/C=N/C(C)C | -20 |
| C#CC(C)/C=N/C(C)C | -3 |
| C=CC(C)/C=N/C(=C)C | -17 |
| C=C(C)N[C@@H]1C(=C)[C@@H]1C | 3 |
| C=C/C(=C/C)N=C(C)C | -25 |

---

**CS[C@H](CN)C1(N=N)[C@@H]2N[C@H]21**

| product | reaction energy (kcal/mol) |
|---|---|
| CS[C@H](CN)/C(=N/N)[C@H]1C=N1 | -27 |
| CSC(CN)/C(=C\C=N)N=N | -44 |

---

**CCC/C(=N/N)C(N)S**

| product | reaction energy (kcal/mol) |
|---|---|
| CCC/C(=N/N)C([NH3+])[S-] | 14 |
| CCC[C@H](N=N)[C@@H]([NH3+])[S-] | 29 |
| C=C.C=C(NN)C(N)S | 37 |